Computed reactions, easiest found (gas phase, no zero-point energy; reactants and products apart; closed-shell steps only; machine-learned potential, ±0.6 kcal/mol)

# C=C1CC1N=O.C=NOC(=O)F

| product | reaction energy (kcal/mol) | barrier (kcal/mol) | kind |
|---|---|---|---|
| C=NO[C@](O)(F)CC1=C[C@H]1N=O | -3.7 | 50.0 | addition |

# C=C1CC=C=C[SiH]1S

| product | reaction energy (kcal/mol) | barrier (kcal/mol) | kind |
|---|---|---|---|
| C=C=CCC(=C)[SiH]=S | 2.5 | 35.7 |  |
| C#CCCC(=C)[Si-]=[SH+] | 17.1 | 39.0 |  |
| C[C@]12CC=C=C[Si@H]1S2 | 5.0 | 50.0 |  |
| C#C[C@H]1CC(=C)[Si@H]1S | 8.5 | 52.3 | [3,3] sigmatropic shift |

# CC/N=C/C#CN

| product | reaction energy (kcal/mol) | barrier (kcal/mol) | kind |
|---|---|---|---|
| CCNC=C=C=N | -1.9 | 43.9 | [1,5] hydrogen shift |
| CC/N=C/C=C=N | -14.9 | 73.5 |  |
| CCN=C=C=C=N.[H][H] | 29.9 | 78.3 | loss of hydrogen |